Isomers, calculated energies in kJ/mol (electronic energies, gas phase; best shapes found; ±3 kJ/mol)

| isomer | energy |
|---|---|
| C=C1CC(C)=C1CCF | 0 |
| C=C=C(CCF)C(=C)C | 27 |
| C#CC/C(C)=C/CCF | 49 |
| C=C1C[C@@H](C)[C@@]12C[C@H]2F | 51 |
| CC1=CC(C)=C1CCF | 138 |